Computed reactions, easiest found (electronic energies, gas phase; products apart; closed-shell steps only; ±2 kJ/mol)

CON(CO)CO

| product | barrier (kJ/mol) | reaction energy (kJ/mol) |
|---|---|---|
| C=O.CONCO | 185 | 80 |
| CO.O/C=N/CO | 251 | -111 |
| COCN(O)CO | 317 | 13 |
| CO.O=CNCO | 329 | -169 |